Loss of nitrogen: 4 computed examples (gas phase, electronic energies; products apart; from a machine-learned potential, ±0.6 kcal/mol)

(barrier, reaction energy; kcal/mol)
- N=NC1(F)NS1 → F[C-]1[NH2+]S1.N#N: 33.7, -7.8
- CC(N)(CN)C(=C=CS)N=N → CC(N)(C#CCS)CN.N#N: 9.9, -53.4
- C=C1CCC1([SiH3])N=N → CC1=C([SiH3])CC1.N#N: 13.1, -54.5
- C=C1[C@@H](C)[C@H]1N=N → CC1=CC1C.N#N: 18.4, -45.3